Calculated start, saddle point and product (electronic energies, gas phase; ±0.6 kcal/mol)

N[C@@]1(CCO)CCO[C@@H]1O → NC(C=O)(CCO)CCO

Reactant (Å):
N -0.963 -0.737 -1.177
C 0.044 -0.275 -0.218
C 0.812 0.905 -0.795
C 0.030 2.206 -0.836
O -1.168 2.136 -1.604
C -0.520 -0.023 1.191
C -0.659 -1.436 1.762
O 0.136 -2.295 0.922
C 0.920 -1.491 0.080
O 2.094 -1.064 0.729
H -1.672 -0.024 -1.285
H -1.408 -1.577 -0.826
H 1.705 1.071 -0.191
H 1.144 0.642 -1.803
H -0.289 2.489 0.166
H 0.673 3.005 -1.213
H -0.926 1.900 -2.502
H -1.470 0.507 1.153
H 0.188 0.560 1.778
H -0.304 -1.505 2.789
H -1.683 -1.806 1.722
H 1.147 -2.081 -0.807
H 2.537 -1.851 1.051

Transition state (Å), 42.7 kcal/mol above it:
N -0.952 -0.756 -1.147
C 0.102 -0.281 -0.254
C 0.800 0.933 -0.863
C -0.003 2.220 -0.813
O -1.260 2.137 -1.483
C -0.357 -0.036 1.193
C -0.568 -1.431 1.758
O 0.452 -2.266 1.169
C 1.119 -1.411 -0.104
O 2.242 -1.186 0.537
H -1.673 -0.048 -1.226
H -1.379 -1.603 -0.791
H 1.736 1.087 -0.324
H 1.053 0.698 -1.900
H -0.244 2.482 0.216
H 0.593 3.037 -1.226
H -1.086 1.981 -2.414
H -1.269 0.558 1.232
H 0.430 0.480 1.744
H -0.472 -1.485 2.840
H -1.531 -1.848 1.471
H 1.114 -2.127 -0.932
H 1.524 -1.874 1.408

Product (Å), at 8.2 kcal/mol:
N -0.757 -0.860 -1.093
C 0.295 -0.262 -0.279
C 0.736 1.072 -0.909
C -0.270 2.212 -0.856
O -1.517 1.916 -1.470
C -0.042 -0.086 1.209
C -0.655 -1.333 1.823
O 0.047 -2.521 1.478
C 1.515 -1.170 -0.410
O 2.499 -1.078 0.283
H -1.579 -0.272 -1.084
H -1.005 -1.770 -0.722
H 1.644 1.407 -0.400
H 1.001 0.880 -1.953
H -0.508 2.477 0.171
H 0.182 3.094 -1.319
H -1.349 1.691 -2.388
H -0.751 0.733 1.336
H 0.876 0.185 1.735
H -0.720 -1.222 2.908
H -1.667 -1.481 1.449
H 1.451 -1.905 -1.231
H 0.944 -2.449 1.813

Bond lengths, start to saddle to product (Å; atoms in order): O8–C9 1.40, 1.67, 2.75; O10–H23 0.96, 1.32, 2.58; O8–H23 2.44, 1.17, 0.96


C=N[C@@H]([SiH3])[C@@H](C)OC → C=N/C=C/C.CO[SiH3]

Reactant (Å):
C -2.732 -0.670 1.300
N -1.911 -0.433 0.362
C -0.501 -0.354 0.716
Si 0.233 -2.069 0.360
C 0.186 0.742 -0.090
C 1.426 1.270 0.612
O 0.520 0.178 -1.351
C 0.639 1.132 -2.381
H -2.427 -0.791 2.343
H -3.787 -0.758 1.065
H -0.375 -0.146 1.788
H -0.297 -2.954 1.423
H 1.705 -2.052 0.458
H -0.202 -2.585 -0.944
H -0.531 1.555 -0.248
H 2.126 0.457 0.804
H 1.164 1.739 1.560
H 1.929 2.014 -0.003
H 0.906 0.594 -3.285
H -0.310 1.652 -2.538
H 1.416 1.871 -2.167

Transition state (Å), 31.0 kcal/mol above it:
C -2.456 -0.681 1.904
N -1.824 -0.033 1.008
C -0.419 0.026 1.067
Si 0.344 -1.566 -0.347
C 0.173 1.010 0.228
C 1.499 1.598 0.596
O 0.595 0.005 -1.140
C 0.186 0.345 -2.465
H -1.958 -1.169 2.745
H -3.535 -0.748 1.839
H 0.070 -0.189 2.018
H -0.928 -2.259 -0.039
H 1.461 -1.904 0.558
H 0.732 -2.254 -1.621
H -0.515 1.666 -0.297
H 2.153 0.832 1.007
H 1.341 2.358 1.362
H 1.988 2.062 -0.256
H 0.480 -0.456 -3.137
H -0.895 0.481 -2.498
H 0.687 1.267 -2.751

Product (Å), at -14.1 kcal/mol:
C -2.597 -0.740 2.103
N -2.077 0.202 1.419
C -0.707 0.429 1.606
Si 0.734 -1.622 -0.996
C -0.065 1.370 0.908
C 1.393 1.656 1.033
O 1.016 -0.204 -1.764
C 0.306 0.127 -2.945
H -2.021 -1.350 2.804
H -3.653 -0.952 1.989
H -0.178 -0.193 2.331
H -0.697 -1.779 -0.664
H 1.555 -1.613 0.224
H 1.128 -2.755 -1.862
H -0.644 1.948 0.199
H 1.859 1.009 1.775
H 1.565 2.692 1.322
H 1.889 1.493 0.075
H 0.466 -0.622 -3.723
H -0.765 0.210 -2.746
H 0.673 1.085 -3.302

Changing bonds at start, saddle and product (Å; atoms numbered as listed): C3–Si4 1.90, 2.26, 3.61; C5–O7 1.42, 1.75, 3.28; Si4–O7 2.84, 1.78, 1.64